Isomers, calculated energies in kcal/mol (gas phase, electronic energies; best shapes found; from a machine-learned potential, ±0.7 kcal/mol)

C=C1CCN(CC(C)C)C1 < C=C1CCN(C(C)CC)C1 < C#CCCN(C)C(C)CC
0.0, 0.2, 34.2